Calculated reactions, lowest barriers found (gas phase, no zero-point energy; products apart; closed-shell steps only; from a machine-learned potential)

From C#CN(O)C(=S)NO

| product | barrier (kJ/mol) | reaction energy (kJ/mol) | kind |
|---|---|---|---|
| C=C1ONC(=S)N1O | 126 ± 3 | -152 ± 2 |  |
| C=C=[N+](O)/C([S-])=N/O | 154 ± 2 | +17 ± 2 | [1,5] hydrogen shift |
| C#CN(O)/C(S)=N\O | 161 ± 2 | +36 ± 2 | [1,3] hydrogen shift |

From CC1(C)N=CCC1=N

| product | barrier (kJ/mol) | reaction energy (kJ/mol) | kind |
|---|---|---|---|
| CC1(C)N=C[C@H]2N[C@H]21 | 294 ± 9 | +79 ± 2 |  |
| C=C(C)C(=N)CC=N | 295 ± 2 | +67 ± 2 |  |
| C.CC1=NC=CC1=N | 330 ± 2 | +82 ± 2 | loss of methane |
| CC1(C)N[C]CC1=N | 333 ± 2 | +137 ± 2 | [1,2] hydrogen shift |
| [C-]#[N+]C(C)(C)C(C)=N | 337 ± 2 | +70 ± 2 |  |
| C/C=N\C(C)(C)C#N | 388 ± 2 | +27 ± 2 |  |

From N[C@H]1CN2C[C@H]2O1

| product | barrier (kJ/mol) | reaction energy (kJ/mol) | kind |
|---|---|---|---|
| NC1CN1CC=O | 227 ± 3 | +15 ± 2 |  |
| NC1CN=CCO1 | 230 ± 9 | -76 ± 2 |  |
| N=CCN1CC1O | 251 ± 2 | +32 ± 2 |  |
| CN1CC1OC=N | 421 ± 2 | +36 ± 2 |  |

From C=C(C)N(O)C(=S)SC

| product | barrier (kJ/mol) | reaction energy (kJ/mol) | kind |
|---|---|---|---|
| CSC(=S)/N=C(\C)CO | 191 ± 3 | -165 ± 3 | [1,3] shift of a group |
| C=C1CSC(SC)N1O | 279 ± 3 | -8 ± 3 |  |
| CSC(=S)N1OC1(C)C | 286 ± 3 | +20 ± 3 |  |
| C=C(C)N(O)C=S.C=S | 377 ± 3 | +136 ± 3 |  |

From CCC1CCPC(=C(C)C)S1

| product | barrier (kJ/mol) | reaction energy (kJ/mol) | kind |
|---|---|---|---|
| C/C=C/CCPC(=S)C(C)C | 226 ± 3 | +73 ± 3 |  |
| CC/C=C/CPC(=S)C(C)C | 229 ± 3 | +79 ± 3 |  |

From CC1(C)C(=O)CC1N

| product | barrier (kJ/mol) | reaction energy (kJ/mol) | kind |
|---|---|---|---|
| C=C(O)C(C)(C)C=N | 129 ± 2 | +13 ± 2 |  |
| C=CN.CC(C)=C=O | 168 ± 2 | +107 ± 2 | retro-[2+2] cycloaddition |
| CC1(C)C=CC1=O.N | 226 ± 2 | +73 ± 2 | loss of ammonia |
| CC(C)C(=O)CC=N | 363 ± 2 | -21 ± 2 |  |

From N#CC(=S)C1SC1=O

| product | barrier (kJ/mol) | reaction energy (kJ/mol) | kind |
|---|---|---|---|
| N#CC(=S)C=S.[C-]#[O+] | 127 ± 2 | +4 ± 2 | retro-[2+1] cycloaddition |
| N#CC1=CS1.O=C=S | 177 ± 2 | +65 ± 2 |  |
| N#CC(=S)C(S)=C=O | 183 ± 2 | -25 ± 2 |  |
| N#C/C(S)=C1\SC1=O | 223 ± 2 | +14 ± 2 | [1,3] hydrogen shift |
| N#CC(=S)C(=S)C=O | 235 ± 2 | +19 ± 2 |  |

From C/C(O)=C1/CCCC1(N)O

| product | barrier (kJ/mol) | reaction energy (kJ/mol) | kind |
|---|---|---|---|
| C/C(O)=C1/CCC=C1N.O | 221 ± 3 | +49 ± 3 | loss of water |
| CC(=O)C1=C(O)CCC1.N | 261 ± 3 | -22 ± 3 | loss of ammonia |
| C/C(O)=C1/CCC=C1O.N | 305 ± 3 | +62 ± 3 | loss of ammonia |
| CCC/C(C(N)=O)=C(/C)O | 309 ± 3 | -41 ± 3 |  |